Calculated start, saddle point and product (electronic energies, gas phase; machine-learned potential, ±0.03 eV)

CCC#COP(C)CC → C=PCC.CCC=C=O

Reactant (Å):
C 3.4 1.2 0.4
C 2.1 1.5 1.0
C 1.0 1.2 0.1
C 0.1 0.9 -0.7
O -0.8 0.6 -1.6
P -1.7 -0.9 -1.5
C -0.2 -2.1 -1.4
C -2.1 -0.9 0.3
C -3.1 0.2 0.6
H 3.5 0.2 0.2
H 3.6 1.8 -0.6
H 4.2 1.5 1.1
H 1.9 1.0 1.9
H 2.0 2.6 1.2
H 0.5 -1.8 -0.6
H -0.6 -3.1 -1.2
H 0.3 -2.1 -2.4
H -1.2 -0.8 0.9
H -2.5 -1.9 0.5
H -2.7 1.2 0.4
H -3.4 0.1 1.7
H -4.0 0.1 0.0

Transition state (Å), 1.65 eV above it:
C 3.6 0.6 -0.3
C 2.6 1.1 0.8
C 1.2 0.9 0.3
C 0.0 1.4 -0.0
O -1.1 1.4 -0.5
P -1.4 -0.7 -1.2
C 0.0 -1.4 -0.7
C -2.5 -1.0 0.2
C -3.8 -0.1 0.2
H 3.4 -0.4 -0.5
H 3.4 1.2 -1.2
H 4.6 0.8 0.1
H 2.7 0.6 1.7
H 2.7 2.2 1.0
H 0.7 -0.3 -0.2
H 0.1 -2.0 0.2
H 0.7 -1.7 -1.5
H -2.0 -0.8 1.1
H -2.8 -2.0 0.2
H -3.5 1.0 0.3
H -4.4 -0.3 1.0
H -4.3 -0.2 -0.7

Product (Å), at +0.38 eV:
C 3.8 1.3 0.1
C 2.6 1.3 1.0
C 1.4 0.6 0.4
C 0.3 1.2 0.1
O -0.7 1.7 -0.1
P -1.8 -1.4 -1.6
C -0.4 -2.1 -1.0
C -2.8 -1.3 -0.0
C -3.8 -0.1 -0.1
H 4.1 0.3 -0.2
H 3.6 1.8 -0.9
H 4.6 1.9 0.5
H 2.9 0.9 1.9
H 2.3 2.4 1.2
H 1.5 -0.4 0.1
H -0.2 -2.4 0.0
H 0.4 -2.3 -1.7
H -2.2 -1.2 0.8
H -3.4 -2.2 0.0
H -3.3 0.8 -0.2
H -4.4 -0.1 0.8
H -4.4 -0.2 -1.0

Changing bonds at start, saddle and product (Å; atoms numbered as listed): O5–P6 1.69, 2.24, 3.63; C7–H15 1.09, 1.42, 2.79; C3–H15 3.09, 1.36, 1.08